Isomers by computed energy, kcal/mol (electronic energies, gas phase; best shapes found; from a machine-learned potential)

| isomer | energy |
|---|---|
| CONC(=O)/N=C/N | 0.0 |
| CO/N=C(O)\N=C\N | 11.6 ± 0.6 |
| CO/C(N=O)=N/CN | 43.8 ± 2.1 |
| CON1C(=O)N1CN | 58.1 ± 0.6 |